Calculated relative energies of isomers, kcal/mol (gas phase, electronic energies; best shapes found; ±0.8 kcal/mol)

| isomer | energy |
|---|---|
| C=C1NC[C@@H](C)[C@H](C)S1 | 0 |
| C=C=NC[C@@H](C)[C@H](C)S | 23 |
| C#CNC[C@@H](C)[C@H](C)S | 40 |

---

| isomer | energy |
|---|---|
| CN(CC=O)C(=O)CCC#N | 0 |
| CN(CC=O)C(=O)CC=C=N | 29 |
| C[NH+](CC=O)/C([O-])=C/CC#N | 38 |
| CN(CC=O)C(=O)C1CC1=N | 38 |

---

| isomer | energy |
|---|---|
| CN(Cc1cccs1)C(=O)CC(N)=O | 0 |
| CN(Cc1cccs1)C(=O)CC(=N)O | 15 |
| CN1C=C2SC=C[C@@H]2[C@](N)(O)CC1=O | 22 |
| C=C=CC(=S)CN(C)C(=O)CC(N)=O | 45 |

---

| isomer | energy |
|---|---|
| CN1C(=O)CC(=N)C1CO | 0 |
| CN(CCO)C(=O)CC#N | 8 |
| CNCCOC(=O)CC#N | 14 |
| CN1CCOC1(O)CC#N | 14 |
| CN(CCO)/C(O)=C\C#N | 26 |

---

| isomer | energy |
|---|---|
| COC(=O)CC(=O)N(C)CBr | 0 |
| CO[C@@]1(O)CC(=O)N(C)[C@@H]1Br | 4 |
| COC1(O)CC(=O)N(CBr)C1 | 4 |
| CO/C(O)=C/C(=O)N(C)CBr | 8 |
| COC(=O)/C=C(/O)N(C)CBr | 18 |

---

| isomer | energy |
|---|---|
| CC(=O)OCC(=O)N(C)C | 0 |
| CC(=O)CN(C)C(=O)CO | 7 |
| CN(C)C1=COC(C)(O)O1 | 31 |
| C=C1OCC(O)(N(C)C)O1 | 35 |